Lowest calculated barriers found (gas phase, no zero-point energy; reactants and products apart; closed-shell steps only)

Reactions of C=C(C)C12CC=C1CC2
* C=CC1=C(C(=C)C)CC1, activation energy 1.09 ± 0.02 eV, ΔE -1.63 ± 0.02 eV  (ring opening)

---

Reactions of O=C1C=NC2=C(C1)C2
* C=C1C/C1=N/C=C=O, activation energy 1.48 ± 0.02 eV, ΔE 0.13 ± 0.02 eV  (ring opening)
* C=C1C=CC(=O)C=N1, activation energy 1.86 ± 0.02 eV, ΔE -2.72 ± 0.02 eV
* O=C1C=C2CC2=NC1, activation energy 1.90 ± 0.03 eV, ΔE -0.31 ± 0.02 eV  ([1,5] hydrogen shift)
* C=C1C=C1/N=C\C=O, activation energy 3.01 ± 0.03 eV, ΔE 0.50 ± 0.02 eV
* O=C1CN=C2C=C2C1, activation energy 3.48 ± 0.02 eV, ΔE -0.03 ± 0.02 eV  ([1,5] hydrogen shift)

---

Reactions of CC1=CC(O)(F)OC1
* CC1=CC(=O)OC1.F, activation energy 1.22 ± 0.02 eV, ΔE -0.18 ± 0.02 eV  (loss of hydrogen fluoride)
* Cc1coc(O)c1.F, activation energy 1.90 ± 0.03 eV, ΔE 0.47 ± 0.02 eV  (loss of hydrogen fluoride)
* C/C(=C/C(=O)F)CO, activation energy 1.90 ± 0.03 eV, ΔE 0.00 ± 0.02 eV
* CC1(F)C=C(O)OC1, activation energy 2.02 ± 0.03 eV, ΔE 0.30 ± 0.02 eV  ([1,3] shift of a group)
* C=C(C)C(F)C(=O)O, activation energy 2.80 ± 0.02 eV, ΔE -0.02 ± 0.02 eV
* Cc1coc(F)c1.O, activation energy 3.02 ± 0.02 eV, ΔE 0.69 ± 0.02 eV  (loss of water)
* C[C@H]1CO[C@]2(F)O[C@H]12, activation energy 3.39 ± 0.02 eV, ΔE 1.05 ± 0.02 eV

---

Reactions of BC(=C)C#CC=C
* C=C1BC1=C=CC, activation energy 2.80 ± 0.02 eV, ΔE 0.81 ± 0.02 eV
* BC(C)=C=C=C=C, activation energy 3.21 ± 0.02 eV, ΔE 0.61 ± 0.02 eV  ([1,5] hydrogen shift)
* BC1=C=C=CCC1, activation energy 3.54 ± 0.09 eV, ΔE 1.34 ± 0.02 eV  (ring closure (ring of 6))

---

Reactions of CC1CCC(C)(C)N=C1CO
* C=C(C)CCC(C)C(=N)CO, activation energy 3.14 ± 0.03 eV, ΔE 0.91 ± 0.03 eV
* C/C=C(/CO)N=C(C)C.C=C, activation energy 3.48 ± 0.04 eV, ΔE 2.05 ± 0.03 eV  (retro-[4+2] cycloaddition)
* C=O.CC1C=NC(C)(C)CC1, activation energy 4.49 ± 0.03 eV, ΔE 1.12 ± 0.03 eV  (loss of formaldehyde)
* C=C(C)/N=C(/CO)C(C)CC, activation energy 5.29 ± 0.03 eV, ΔE 0.96 ± 0.03 eV

---

Reactions of C=C=C(CO)C(C)CCC
* C=O.CC#CC(C)CCC, activation energy 1.81 ± 0.02 eV, ΔE 0.70 ± 0.02 eV  (loss of formaldehyde)
* C=CCCC.CC#CCO, activation energy 2.60 ± 0.02 eV, ΔE 1.08 ± 0.02 eV
* C#CC(=C)C(C)CCC.O, activation energy 3.16 ± 0.02 eV, ΔE 0.47 ± 0.02 eV  (loss of water)
* C=C=CC(C)CCC.C=O, activation energy 3.71 ± 0.02 eV, ΔE 0.88 ± 0.02 eV  (loss of formaldehyde)

---

Reactions of C#CC1(C)CN1.CSC1=NC1
* CSC1=CN1/C=C/C1(C)CN1, activation energy 1.67 ± 0.03 eV, ΔE 0.10 ± 0.03 eV  (addition)
* C=C(N1C=C1SC)C1(C)CN1, activation energy 1.83 ± 0.03 eV, ΔE -0.05 ± 0.03 eV  (addition)

---

Reactions of O=C(Cl)C(=O)N1[C@H]2C[C@H]21
* C=C/C=N/C(=O)C(=O)Cl, activation energy 1.25 ± 0.03 eV, ΔE -1.77 ± 0.03 eV
* C=C/C=N\C(=O)C(=O)Cl, activation energy 1.35 ± 0.03 eV, ΔE -1.76 ± 0.03 eV

---

Reactions of COC1CN=C(C(C)=O)O1
* C=C([O-])C1=[NH+]CC(OC)O1, activation energy 2.33 ± 0.03 eV, ΔE 1.27 ± 0.03 eV  ([1,4] hydrogen shift)
* COC/C=N\C(=O)C(C)=O, activation energy 2.66 ± 0.03 eV, ΔE 0.62 ± 0.03 eV
* C=C(O)C1=NCC(OC)O1, activation energy 3.09 ± 0.03 eV, ΔE 0.20 ± 0.03 eV  ([1,3] hydrogen shift)
* CC(=O)C(=O)N(C)CC=O, activation energy 3.57 ± 0.03 eV, ΔE -0.31 ± 0.03 eV
* COC1C=N/C(=C(\C)O)O1, activation energy 3.81 ± 0.03 eV, ΔE 0.55 ± 0.03 eV  ([1,5] hydrogen shift)
* COC(=O)C/N=C/C(C)=O, activation energy 3.94 ± 0.03 eV, ΔE -0.16 ± 0.03 eV
* C.CC(=O)C1=NCC(=O)O1, activation energy 4.55 ± 0.03 eV, ΔE -0.41 ± 0.03 eV  (loss of methane)

---

Reactions of C1CNCNC1.C=C1OCNO1
* CC1(C2CNCNC2)OCNO1, activation energy 3.67 ± 0.04 eV, ΔE -1.14 ± 0.04 eV  (addition)

---

Reactions of N[C@H]1C=C[C@@]1(NC[SiH3])OO
* N[C@H]1C=C[C@]12NC[SiH2]OO2.[H][H], activation energy 1.93 ± 0.03 eV, ΔE -0.30 ± 0.03 eV  (loss of hydrogen)
* N[C@H]1C=C[C@]12NC[SiH2]O2.O, activation energy 1.98 ± 0.09 eV, ΔE -3.74 ± 0.03 eV  (loss of water)

---

Reactions of CCC(=O)C(C)(P)C=O
* CC[C@]1(O)P[C@]1(C)C=O, activation energy 2.20 ± 0.03 eV, ΔE 0.48 ± 0.03 eV
* CCC(=O)[C@]1(C)P[C@@H]1O, activation energy 2.21 ± 0.09 eV, ΔE 0.38 ± 0.03 eV
* C=O.CCC(=O)C(C)=P, activation energy 2.50 ± 0.03 eV, ΔE 1.22 ± 0.03 eV  (loss of formaldehyde)
* CC(=P)C=O.CCC=O, activation energy 2.54 ± 0.03 eV, ΔE 1.04 ± 0.03 eV
* C/C(P)=C\O.CC=C=O, activation energy 2.64 ± 0.03 eV, ΔE 1.53 ± 0.03 eV
* CC(P)=C=O.CCC=O, activation energy 3.00 ± 0.03 eV, ΔE 1.08 ± 0.03 eV
* C/C=C(\O)C(C)(P)C=O, activation energy 3.23 ± 0.03 eV, ΔE 0.57 ± 0.03 eV  ([1,3] hydrogen shift)
* C[C@]1(P)C(=O)CC[C@@H]1O, activation energy 3.48 ± 0.03 eV, ΔE -0.37 ± 0.03 eV